Calculated reactions, lowest barriers found (gas phase, no zero-point energy; reactants and products apart)

{"reactant": "C#N.C/N=C\\c1ccco1", "reactions_kj_mol": [{"product": "C=NC(C=N)c1ccco1", "barrier": 164, "reaction_energy": -23, "error": 3, "type": "addition"}]}

{"reactant": "COP(=O)(OC)OCCCCCl", "reactions_kj_mol": [{"product": "C=CCCCl.COP(=O)(O)OC", "barrier": 194, "reaction_energy": 64, "error": 4}, {"product": "COP1(O)(OC)OC1CCCCl", "barrier": 287, "reaction_energy": 197, "error": 4}, {"product": "COP1(O)(OC)OCCC1CCl", "barrier": 313, "reaction_energy": 126, "error": 4}, {"product": "C=O.CO[PH](=O)OCCCCCl", "barrier": 426, "reaction_energy": 190, "error": 4, "type": "loss of formaldehyde"}]}

{"reactant": "O=NCC1=C(O)CCC1", "reactions_kj_mol": [{"product": "O=C1CCCC12CN2O", "barrier": 61, "reaction_energy": -8, "error": 3}, {"product": "C=C1CCCC1(O)N=O", "barrier": 116, "reaction_energy": 1, "error": 9, "type": "[1,3] shift of a group"}, {"product": "O=NCC1CCCC1=O", "barrier": 281, "reaction_energy": -37, "error": 3, "type": "[1,3] hydrogen shift"}, {"product": "CCCC(=C=O)CN=O", "barrier": 363, "reaction_energy": 60, "error": 3}]}

{"reactant": "CC#CC1=C(C)[C@@H](C)[C@@H]1C", "reactions_kj_mol": [{"product": "CC#CC(=C\\C)/C(C)=C/C", "barrier": 146, "reaction_energy": -22, "error": 2, "type": "ring opening"}, {"product": "C=CC(C)C(C)=C=C=CC", "barrier": 240, "reaction_energy": 44, "error": 2}, {"product": "CC#C[C@]12C[C@H]1[C@H](C)[C@@H]2C", "barrier": 340, "reaction_energy": 52, "error": 9}]}